Substituent effects on [R]CC(=O)C[O-] ([1,3] shift of a group), computed (gas phase, no zero-point energy; closed-shell steps only; lowest routes found; ±0.6 kcal/mol)

R = 4-chlorophenyl: O=C(C[O-])Cc1ccc(Cl)cc1 → O=[C-]COCc1ccc(Cl)cc1

| R | barrier relative to R = H (kcal/mol) | reaction energy (kcal/mol) |
|---|---|---|
| 4-(trifluoromethyl)phenyl | -10.9 | 45.1 |
| 4-chlorophenyl | -8.5 | 43.4 |
| phenyl | -7.7 | 42.3 |
| 4-methylphenyl | -7.4 | 40.7 |
| 4-fluorophenyl | -6.8 | 41.4 |
| difluoromethyl | -5.7 | 39.9 |
| 4-methoxyphenyl | -5.7 | 40.9 |
| tert-butyl | -0.9 | 37.0 |
| methyl | -0.2 | 37.5 |
| H | 0.0 | 39.1 |
| isopropyl | 0.8 | 37.0 |
| benzyl | 2.0 | 39.8 |
(R = H: 74.9 kcal/mol)